Calculated start, saddle point and product (gas phase, no zero-point energy; machine-learned potential, ±0.7 kcal/mol)

C=C(C)NN=C=C1CP1 → CC(=N)CC1(C#N)CP1 ([3,3] sigmatropic shift)

Start (Å)
C 1.1 0.8 0.8
C 1.3 -0.5 1.0
C 2.4 -1.0 1.9
N 0.7 -1.6 0.4
N -0.5 -1.5 -0.3
C -1.0 -0.5 -0.8
C -1.7 0.3 -1.5
C -2.6 1.5 -1.3
P -1.8 1.3 -3.0
H 1.7 1.5 1.3
H 0.3 1.1 0.1
H 3.1 -1.6 1.4
H 2.0 -1.5 2.7
H 3.0 -0.1 2.3
H 0.8 -2.5 0.9
H -2.3 2.3 -0.7
H -3.7 1.2 -1.3
H -2.8 0.6 -3.6

Saddle point (Å), 14.3 kcal/mol above the start
C 1.3 0.6 -0.4
C 1.4 -0.6 0.3
C 1.4 -0.6 1.8
N 1.2 -1.8 -0.4
N -0.5 -2.0 -0.7
C -1.0 -0.9 -0.8
C -1.2 0.4 -0.9
C -2.0 1.4 -0.2
P -1.6 1.7 -2.0
H 1.4 1.5 0.1
H 1.4 0.5 -1.4
H 2.1 -1.3 2.2
H 0.4 -1.0 2.2
H 1.5 0.4 2.3
H 1.3 -2.6 0.2
H -1.5 2.1 0.5
H -3.0 1.2 0.1
H -2.8 1.1 -2.5

Product (Å), -61.9 kcal/mol from the start
C 0.8 0.3 -0.8
C 1.4 -0.6 0.3
C 0.9 -0.5 1.7
N 2.3 -1.4 -0.2
N -1.8 -2.1 -1.1
C -1.3 -1.0 -1.0
C -0.7 0.3 -0.8
C -1.5 1.2 0.1
P -1.6 1.7 -1.6
H 1.1 1.4 -0.6
H 1.2 0.1 -1.7
H 1.5 -1.2 2.3
H -0.1 -0.7 1.7
H 1.0 0.5 2.0
H 2.7 -1.9 0.6
H -0.9 1.9 0.8
H -2.4 0.8 0.6
H -2.8 1.0 -1.9

Changing bonds at start, saddle and product (Å; atoms numbered as listed): N4–N5 1.37, 1.78, 4.25; C1–C7 3.58, 2.62, 1.52


C=C/C=C(\C=O)c1cccs1 → C1=CC(c2cccs2)=COC1 (ring closure (ring of 6))

Start (Å)
O -1.1 2.3 1.0
C -1.1 1.1 0.8
C -0.1 0.4 -0.0
C 0.5 0.9 -1.1
C 0.5 2.2 -1.8
C 0.4 3.4 -1.2
C 0.0 -1.0 0.4
C -0.9 -1.9 0.9
C -0.3 -3.2 1.2
C 1.0 -3.3 0.9
S 1.6 -1.8 0.2
H -1.8 0.5 1.4
H 1.0 0.1 -1.7
H 0.7 2.1 -2.8
H 0.3 3.5 -0.1
H 0.5 4.3 -1.8
H -1.9 -1.7 1.1
H -0.9 -4.0 1.6
H 1.7 -4.1 0.9

Saddle point (Å), 16.6 kcal/mol above the start
O -1.3 2.4 0.2
C -1.1 1.2 0.4
C -0.0 0.4 -0.1
C 0.6 0.8 -1.3
C 0.5 2.1 -1.8
C 0.3 3.1 -0.8
C 0.1 -1.0 0.4
C -0.8 -1.8 1.0
C -0.2 -3.0 1.4
C 1.1 -3.2 1.0
S 1.6 -1.8 0.2
H -1.9 0.7 0.8
H 0.9 -0.0 -2.0
H 0.5 2.3 -2.8
H 0.8 3.0 0.1
H -0.0 4.1 -1.1
H -1.8 -1.5 1.3
H -0.8 -3.8 1.9
H 1.7 -4.0 1.1

Product (Å), -7.8 kcal/mol from the start
O -1.1 2.5 -0.0
C -0.9 1.2 0.4
C -0.1 0.3 -0.2
C 0.6 0.8 -1.4
C 0.6 2.1 -1.7
C 0.0 3.0 -0.7
C 0.1 -1.0 0.3
C -0.9 -1.9 1.0
C -0.3 -3.1 1.3
C 1.0 -3.3 0.9
S 1.6 -1.9 0.2
H -1.6 0.9 1.3
H 0.9 0.0 -2.1
H 1.0 2.5 -2.6
H 0.8 3.2 0.1
H -0.3 4.0 -1.1
H -1.9 -1.6 1.2
H -0.9 -3.9 1.8
H 1.6 -4.1 1.1

Bond lengths, start to saddle to product (Å; atoms in order): O1–C6 2.88, 1.96, 1.43